Calculated start, saddle point and product (gas phase, no zero-point energy; ±0.4 kcal/mol)

COCC/C(C)=C\O → COCCC(C)C=O ([1,3] hydrogen shift)

20
reactant, positions in Å
C -2.6 1.6 1.3
O -1.6 1.6 0.3
C -0.7 0.4 0.4
C 0.3 0.5 -0.7
C 1.3 -0.7 -0.6
C 2.4 -0.6 0.3
C 1.0 -1.9 -1.2
O -0.0 -2.1 -2.0
H -3.2 0.7 1.2
H -3.2 2.5 1.1
H -2.1 1.6 2.3
H -1.3 -0.5 0.3
H -0.3 0.4 1.4
H -0.2 0.5 -1.6
H 0.9 1.4 -0.6
H 3.1 0.2 -0.0
H 3.0 -1.5 0.4
H 2.1 -0.3 1.4
H 1.7 -2.7 -1.1
H -0.6 -1.3 -2.1

20
transition state, 67.6 kcal/mol above the reactant
C -2.4 1.4 1.7
O -1.6 1.4 0.5
C -0.7 0.4 0.5
C 0.0 0.4 -0.8
C 1.2 -0.6 -0.9
C 2.3 -0.4 0.0
C 0.8 -1.9 -1.2
O 0.3 -2.0 -2.4
H -3.0 0.5 1.8
H -3.1 2.3 1.7
H -1.8 1.5 2.6
H -1.3 -0.6 0.5
H -0.1 0.4 1.3
H -0.7 0.3 -1.6
H 0.5 1.4 -0.9
H 2.9 0.5 -0.3
H 3.0 -1.3 0.0
H 2.0 -0.2 1.1
H 0.9 -2.8 -0.7
H 0.9 -0.9 -2.4

20
product, -4.4 kcal/mol relative to the reactant
C -2.4 1.4 1.6
O -1.6 1.4 0.5
C -0.7 0.4 0.4
C 0.1 0.5 -0.9
C 1.2 -0.6 -1.1
C 2.3 -0.5 -0.1
C 0.5 -1.9 -1.1
O -0.0 -2.4 -2.1
H -3.0 0.4 1.6
H -3.1 2.2 1.6
H -1.8 1.4 2.5
H -1.2 -0.6 0.4
H -0.0 0.4 1.3
H -0.6 0.5 -1.7
H 0.6 1.5 -0.9
H 2.7 0.5 -0.0
H 3.1 -1.2 -0.3
H 1.9 -0.7 0.9
H 0.6 -2.5 -0.2
H 1.6 -0.4 -2.1

Changing bonds at start, saddle and product (Å; atoms numbered as listed): O8–H20 0.96, 1.29, 2.56; C5–H20 2.48, 1.51, 1.09


CC#C[C@@](N)(ON)[C@H](O)CC → CC=C=C(N)C(O)CC.N=O

25
reactant, positions in Å
C -0.2 -0.7 3.5
C -0.0 -0.1 2.2
C 0.1 0.5 1.1
C 0.2 1.0 -0.2
N -0.3 2.4 -0.2
O 1.6 1.1 -0.6
N 2.4 1.9 0.2
C -0.4 0.1 -1.3
O -1.8 0.1 -1.0
C 0.2 -1.2 -1.4
C -0.4 -2.1 -2.5
H 0.2 -1.7 3.5
H 0.4 -0.1 4.3
H -1.2 -0.7 3.8
H -0.5 2.7 -1.1
H -1.1 2.4 0.4
H 1.9 2.7 0.4
H 2.4 1.4 1.1
H -0.4 0.7 -2.2
H -1.9 -0.4 -0.2
H 1.3 -1.1 -1.5
H 0.1 -1.8 -0.4
H 0.0 -3.0 -2.6
H -1.5 -2.2 -2.3
H -0.3 -1.6 -3.5

25
transition state, 45.1 kcal/mol above the reactant
C 1.0 -0.3 3.3
C 0.8 0.2 2.0
C -0.2 0.4 1.2
C -0.6 1.0 -0.0
N -1.2 2.2 -0.1
O 1.5 1.2 -0.6
N 2.4 1.3 0.4
C -0.8 0.2 -1.3
O -2.2 0.2 -1.7
C -0.3 -1.3 -1.2
C -0.3 -2.0 -2.5
H 1.6 -1.3 3.2
H 1.7 0.3 3.9
H 0.1 -0.5 3.9
H -1.9 2.3 -0.8
H -1.3 2.7 0.8
H 2.3 2.3 0.8
H 1.9 0.6 1.3
H -0.3 0.7 -2.1
H -2.6 -0.4 -1.1
H 0.8 -1.2 -0.9
H -0.8 -1.8 -0.4
H 0.0 -3.0 -2.4
H -1.4 -2.1 -2.9
H 0.2 -1.5 -3.3

25
product, +22.7 kcal/mol relative to the reactant
C 0.5 -0.8 3.4
C 1.1 -0.1 2.2
C 0.4 0.4 1.2
C -0.3 0.9 0.2
N -0.7 2.3 0.1
O 2.1 1.9 -2.0
N 2.2 2.8 -1.2
C -0.6 0.1 -1.1
O -2.0 0.2 -1.3
C -0.1 -1.3 -1.0
C -0.4 -2.1 -2.3
H 0.9 -1.8 3.4
H 0.8 -0.3 4.3
H -0.6 -0.8 3.3
H -1.5 2.4 -0.4
H -0.7 2.7 1.0
H 1.2 2.9 -0.8
H 2.2 0.0 2.2
H -0.2 0.6 -1.9
H -2.5 -0.3 -0.6
H 0.9 -1.3 -0.8
H -0.6 -1.8 -0.2
H -0.1 -3.1 -2.2
H -1.5 -2.0 -2.5
H 0.1 -1.6 -3.1

Changing bonds at start, saddle and product (Å; atoms numbered as listed): C4–O6 1.42, 2.20, 3.37; N7–H18 1.02, 1.28, 4.40; C2–H18 3.07, 1.33, 1.09


O/C=C\C(O)S → O=C/C=C/O.S (loss of hydrogen sulfide)

12
reactant, positions in Å
C 0.4 -0.4 1.7
C 0.9 -0.4 0.4
C 0.0 -0.1 -0.8
O 0.9 -0.2 -1.9
O -0.9 -0.2 2.1
S -0.8 1.5 -0.6
H 1.0 -0.7 2.5
H 1.9 -0.6 0.2
H -0.8 -0.8 -0.9
H 0.4 0.0 -2.7
H -1.3 0.3 1.4
H -1.8 1.3 -1.5

12
transition state, 25.0 kcal/mol above the reactant
C 0.4 -0.5 1.6
C 1.0 -0.5 0.4
C 0.3 -0.4 -0.8
O 1.0 -0.3 -1.9
O -0.9 -0.1 1.7
S -1.1 1.8 -0.4
H 0.9 -0.7 2.5
H 2.1 -0.6 0.3
H -0.7 -0.7 -0.8
H 0.3 -0.2 -2.7
H -1.1 0.6 0.9
H -2.3 1.3 -0.9

12
product, +3.2 kcal/mol relative to the reactant
C 0.5 -0.6 1.6
C 1.3 -0.8 0.4
C 0.8 -0.3 -0.7
O 1.5 -0.5 -1.9
O -0.5 0.1 1.7
S -2.4 1.9 -0.6
H 0.9 -1.0 2.6
H 2.2 -1.4 0.5
H -0.1 0.3 -0.8
H 1.0 -0.1 -2.6
H -1.9 1.3 0.5
H -3.3 0.9 -0.7

Changing bonds at start, saddle and product (Å; atoms numbered as listed): C3–S6 1.84, 2.66, 3.89; O5–H11 0.97, 1.16, 2.18; S6–H11 2.40, 1.70, 1.34